Easiest reactions found, calculated (gas phase, electronic energies; reactants and products apart; from a machine-learned potential, ±0.6 kcal/mol)

Start: COC(CO)C[SiH2]NO
  CO[C@@H]1CO[Si@@H](NO)C1.[H][H]   barrier 39.1 kcal/mol, ΔE -13.4 kcal/mol
  CO[C@@H](CO)C[Si@@H](N)O   barrier 45.6 kcal/mol, ΔE -87.6 kcal/mol
  CO[C@@H](CO)C[Si@H](N)O   barrier 47.4 kcal/mol, ΔE -87.2 kcal/mol
  CO.OC/C=C/[SiH2]NO   barrier 61.1 kcal/mol, ΔE 18.2 kcal/mol
  COC(CO)C[SiH]=N.O   barrier 68.0 kcal/mol, ΔE -6.8 kcal/mol
  CO[C@@H](C)C[Si@H](O)NO   barrier 74.1 kcal/mol, ΔE -49.3 kcal/mol
  C=C(C[SiH2]NO)OC.O   barrier 77.3 kcal/mol, ΔE 5.5 kcal/mol
  C=O.COCC[SiH2]NO   barrier 93.0 kcal/mol, ΔE 20.1 kcal/mol

Start: C=CN1OC1O.CC(=S)C(S)Cl
  C=C(S[C@@H](C)N1O[C@@H]1O)[C@H](S)Cl   barrier 25.6 kcal/mol, ΔE -18.7 kcal/mol

Start: C=C(C)NC(C)(N)CN
  CC(=N)CN.CC(C)=N   barrier 41.6 kcal/mol, ΔE 8.6 kcal/mol
  C=C(C)/N=C(\C)CN.N   barrier 52.9 kcal/mol, ΔE 11.2 kcal/mol
  C=C(C)N.CC(=N)CN   barrier 57.6 kcal/mol, ΔE 12.4 kcal/mol
  C=C(C)NC(=C)CN.N   barrier 69.7 kcal/mol, ΔE 16.1 kcal/mol
  C=C(C)/N=C(\C)N.CN   barrier 90.5 kcal/mol, ΔE 10.6 kcal/mol